Calculated barriers (electronic energies, gas phase; from a machine-learned potential, ±0.7 kcal/mol)

reaction, barrier (kcal/mol)
N[C@H]1O[SiH2][C@@H]([C@H]2NS2)[C@H]1O>>N=C[C@H](O)[C@@H]([SiH2]O)[C@H]1NS1  47.6
N[C@H]1O[SiH2][C@@H]([C@H]2NS2)[C@H]1O>>N[C@H]1O[SiH2][C@@H](/C=N/S)[C@H]1O  54.2